Isomers, calculated energies in kcal/mol (gas phase, no zero-point energy; best shapes found; machine-learned potential, ±0.8 kcal/mol)

| isomer | energy |
|---|---|
| C=C1CC(C(C)C)NC(=O)N1 | 0.0 |
| CC1=NC(=O)C[C@H](C)[C@H](N)C1 | 16.6 |
| CC1(C)C/C(=N\C=O)CC1N | 20.9 |
| C=C(CC(N)C(C)C)N=C=O | 24.6 |
| CC(C)[C@H](N)[C@H]1C/C1=N/C=O | 61.9 |

---

| isomer | energy |
|---|---|
| CC1CN/C(=N\CS)C1 | 0.0 |
| CC1CN/C(=[NH+]\C[S-])C1 | 8.2 |
| CC1C=C(NCS)NC1 | 14.4 |
| C[C-]1C[NH2+]/C(=N\CS)C1 | 85.5 |